[1,3] shift of a group: 17 computed examples (gas phase, no zero-point energy; closed-shell steps only; machine-learned potential)

(barrier; kcal/mol)
CC(Cl)SC#N | CC(Cl)N=C=S | 63.8 ± 2.1
COP(=O)(CC(=O)CS)OC | C=P(OC)(OC)OC(=O)CS | 55.5 ± 0.8
CSCSC(=O)Cl | CSCOC(=S)Cl | 50.5 ± 0.5
NC1(N=C=O)O[SiH2]1 | NC1=NC(=O)O[SiH2]1 | 2.1 ± 0.5
COC=C=C(O)C(C)Br | C/C(C=O)=C(\O)C(C)Br | 63.4 ± 0.6
CC1=CCN=CO1 | CC(=O)C1C=NC1 | 77.1 ± 0.5
O=C(CC1CO1)C[N+](=O)[O-] | C=[N+]([O-])OC(=O)CC1CO1 | 51.2 ± 0.7
C[Si](C)(C)CC(=O)CCN | C=C(CCN)O[Si](C)(C)C | 36.2 ± 0.7
O=C(C[SiH3])CCCO | C=C(CCCO)O[SiH3] | 30.8 ± 0.6
OCS/C(O)=C/Cl | OCC(Cl)C(O)=S | 60.3 ± 0.5
C[C@H]1C(F)=C(ON)[C@H]2C[C@@H]12 | C[C@@H]1[C@@H]2CC=C(ON)[C@@]21F | 44.9 ± 2.1
C=C1C(=C)C1(C)Br | C=C1C(C)=C1CBr | 46.1 ± 2.1
CC(=O)OCC(=O)CN[N+](=O)[O-] | CC(=O)OCC(=O)CO[N+](=N)[O-] | 78.3 ± 0.8
CC(=O)CP(C)C | C=C(C)OP(C)C | 53.6 ± 0.5
CC(=O)CN[N+](=O)[O-] | CC(=O)CO[N+](=N)[O-] | 74.8 ± 0.6
O=C(CS)CCl | C=C(CCl)OS | 75.6 ± 2.1
C[C@H]1OC(=O)C[Si@@H]1C | C=C1O[C@H](C)[Si@@H](C)O1 | 57.6 ± 0.6